Computed reactions, easiest found (gas phase, electronic energies; products apart; closed-shell steps only; ±2 kJ/mol)

CONC(C)(F)F
  CO/N=C(\C)F.F   Ea = 217 kJ/mol   ΔE = 48 kJ/mol  (loss of hydrogen fluoride)
  CO/N=C(/C)F.F   Ea = 217 kJ/mol   ΔE = 43 kJ/mol  (loss of hydrogen fluoride)
  C=C(F)NOC.F   Ea = 248 kJ/mol   ΔE = 111 kJ/mol  (loss of hydrogen fluoride)
  COC(C)(F)NF   Ea = 310 kJ/mol   ΔE = 61 kJ/mol

---

COC1=C[C@@H](N)[C@@H]1C
  C/C=C(/C=C/N)OC   Ea = 106 kJ/mol   ΔE = -33 kJ/mol  (ring opening)
  COC1=CC([NH3+])[C-]1C   Ea = 288 kJ/mol   ΔE = 269 kJ/mol  ([1,3] hydrogen shift)